Calculated reactions (gas phase, electronic energies; relative to separate molecules; closed-shell steps only; machine-learned potential)

Start: [O-]CC1CC1
* OCC1[CH-]C1, activation energy 21.0 ± 0.2 kcal/mol  ([1,4] hydrogen shift)
* OC[C-]1CC1, activation energy 40.8 ± 0.2 kcal/mol  ([1,3] hydrogen shift)
* O[CH-]C1CC1, activation energy 58.3 ± 0.2 kcal/mol  ([1,2] hydrogen shift)
* [CH-]1CCOC1, activation energy 59.7 ± 0.3 kcal/mol  ([1,3] shift of a group)

Start: CC(C)SC(O)C(=O)P(C)C
* CC(C)SC(O)(C=O)P(C)C, activation energy 33.2 ± 0.8 kcal/mol
* CC(C)=S.CP(C)/C(O)=C\O, activation energy 44.7 ± 0.8 kcal/mol
* CC(C)S.CP(C)C(=O)C=O, activation energy 55.6 ± 0.8 kcal/mol
* CC(C)SC=O.CPC.[C-]#[O+], activation energy 61.9 ± 0.8 kcal/mol
* CC(C)S/C(O)=C(\O)P(C)C, activation energy 68.0 ± 0.8 kcal/mol  ([1,3] hydrogen shift)

Start: C=C(C)OC(C)=C=CC
* CC#CC(C)CC(C)=O, activation energy 28.9 ± 0.4 kcal/mol  ([3,3] sigmatropic shift)
* C=C=C=CC.CC(C)=O, activation energy 53.3 ± 0.4 kcal/mol  (loss of acetone)
* C#CC.C/C=C\C(C)=O, activation energy 55.2 ± 0.4 kcal/mol
* C#CC.C/C=C/C(C)=O, activation energy 55.3 ± 0.4 kcal/mol

Start: C1CO1.FC1=NNN1
* OCCN1NN=C1F, activation energy 48.2 ± 0.6 kcal/mol

Start: [SiH-]=[N+]1[C@@H](Cl)[Si@H]1S
* S[SiH]1C=[N+]1[SiH-]Cl, activation energy 15.3 ± 0.4 kcal/mol  ([1,3] shift of a group)
* [H][H].[Si-]#[N+]C(Cl)[SiH]=S, activation energy 24.5 ± 0.4 kcal/mol  (loss of hydrogen)

Start: CNC1(C)CSSC1
* CNC(C)(C=S)CS, activation energy 59.2 ± 0.6 kcal/mol
* C.CN=C1CSSC1, activation energy 86.3 ± 2.1 kcal/mol  (loss of methane)
* C/N=C(/C)CSSC, activation energy 94.1 ± 0.6 kcal/mol

Start: CN/N=C(\P)NC(O)P
* CNNC(=N)P.O=CP, activation energy 24.9 ± 0.6 kcal/mol
* CN/N=C(\P)NC=P.O, activation energy 51.9 ± 0.7 kcal/mol  (loss of water)
* CN/N=C(\[PH-])[NH2+]C(O)P, activation energy 53.5 ± 0.6 kcal/mol  ([1,3] hydrogen shift)
* CN/N=C(P)/N=C\O.P, activation energy 54.5 ± 0.6 kcal/mol
* CN/N=C(P)/N=C/P.O, activation energy 60.8 ± 0.6 kcal/mol  (loss of water)
* CN/N=C(\P)NC=O.P, activation energy 61.6 ± 0.6 kcal/mol
* CN/N=C(P)/N=C\P.O, activation energy 62.2 ± 0.7 kcal/mol  (loss of water)

Start: C=CC(C)(/C=C/F)SC
* C/C=C(C)/C=C/F.C=S, activation energy 38.5 ± 0.6 kcal/mol
* C=C/C(C)=C/CF.C=S, activation energy 41.7 ± 0.6 kcal/mol
* C=C/C(C)=C\CF.C=S, activation energy 42.4 ± 0.7 kcal/mol
* CS[C@@]1(C)[C@H]2[C@H](F)C[C@H]21, activation energy 59.6 ± 2.1 kcal/mol
* CS[C@@H]1C[C@@H](F)C=C1C, activation energy 65.5 ± 0.6 kcal/mol